Computed activation energies (gas phase, no zero-point energy; relative to separate molecules; closed-shell steps only; from a machine-learned potential, ±3 kJ/mol)

product, barrier (kJ/mol)

From C[C@H](Br)[C@@H](F)CN
C/C(Br)=C\CN.F	264
From C[C@H]1[C@H]2CCO[C@]1(C)C2
CC1=C(C)C(C)CCO1	290
C=C[C@H]1C[C@@](C)(O)[C@H]1C	384
C=CC1CC[OH+][C-](C)C1	415
From CC[C@](C)(Cl)[C@H](F)NC
CCC(C)(Cl)/C=N/C.F	165
C/C=C(/C)C(F)NC.Cl	230
CC/C(C)=C(\F)NC.Cl	254
C=C(CC)C(F)NC.Cl	257
CN[C@@H](F)[C@@H](C)[C@H](C)Cl	274
C/N=C\F.CCC(C)Cl	405
C/N=C/F.CCC(C)Cl	453
From CSC1(ON)C=CC1=S
CS/C(=C\C=C=S)ON	114
C=S.NOC1=CCC1=S	189
CSC1=CCC1=S.N=O	194
CS[C@]12ON[C@H]1CC2=S	236
From C[C@H](O)C[C@@H](N)C(N)=O
C[C@H](O)C[C@@H](N)C(=N)O	221
CC(O)C/C(N)=C(/N)O	300
C/C=C/C(N)C(N)=O.O	310
C=C(C)O.N/C([O-])=C/[NH3+]	314
CC(O)CCN.N=C=O	375
From C=C(N)/C=N/N.CSCO
CSCOC(C)(N)/C=N/N	137